Hydrogen transfer between molecules, calculated (gas phase, no zero-point energy; relative to separate molecules; products in contact)

reaction energy in kJ/mol
- CBC/C=C/N.O=C=CCl → CB/C=C/C=[NH2+].[O-]/C=C/Cl: +83 ± 9
- CN(C)C#CS.N=N/C=C\S → CN(C)C#C[S-].[NH2+]=N/C=C\S: +15 ± 9
- CC(=O)CN.[CH2-][S+](C)C → C=C([O-])CN.C[S+](C)C: -6 ± 3
- CC(=O)CN.[CH2-][S+](C)C → C/C([O-])=C/N.C[S+](C)C: -14 ± 3